Computed barriers for different R in [R]C(=C)C with hydroxylamine (addition) (gas phase, electronic energies; relative to separate molecules; closed-shell steps only; lowest routes found; ±0.5 kcal/mol)

R = cyanomethyl: C=C(C)CC#N.NO → CC(CC#N)CNO

barrier, reaction energy (kcal/mol)
- fluoromethyl  52.6  -20.5
- cyanomethyl  54.9  -21.5
- H  55.0  -20.4
- ethyl  57.0  -18.3
- amino  62.4  -15.5